Loss of bromide, calculated (gas phase, electronic energies; closed-shell steps only; machine-learned potential)

barrier in kcal/mol
- C[C@H](NN)[C@H](P)Br → CC1C(P)[NH+]1N.[Br-]: 42.2 ± 0.5
- CCN(N)C1=C(Br)CCC1 → CC/[N+](N)=C1\C=CCC1.[Br-]: 86.4 ± 2.1
- CCN(N)CCBr → C=CN([NH3+])CC.[Br-]: 63.1 ± 0.5
- CO[C@H](Br)[C@](C)(N)P → CO[C]C(C)([NH3+])P.[Br-]: 62.7 ± 0.6
- C[C@H](NN)[C@H](P)Br → C/C(=C/P)N[NH3+].[Br-]: 60.2 ± 0.5
- C[C@H](NN)[C@H](P)Br → CC(C=P)[NH2+]N.[Br-]: 53.2 ± 0.5